Loss of hydrogen cyanide: 10 computed examples (gas phase, no zero-point energy; products apart; closed-shell steps only)

(barrier, reaction energy; kJ/mol)
- C=NOC(=C)CC#CCC=O → C#N.CC(=O)CC#CCC=O: 105 ± 3, -165 ± 3
- N=CNC(=O)C1CCC1=O → C#N.N=C(O)C1CCC1=O: 161 ± 3, 97 ± 3
- CC1=C(SC#N)[C@H](C)[C@@H](N)N1 → C#N.C=C1N[C@H](N)[C@@H](C)C1=S: 229 ± 4, 93 ± 3
- CC(=O)SCOC=N → C#N.CC(=O)SCO: 263 ± 2, 37 ± 2
- C=N[C@H](NC)[C@H](F)C#N → C#N.C=N/C(=C\F)NC: 317 ± 3, 102 ± 3
- C#CC(=C)CCC(=O)N=C → C#CC(=C)CCC=O.C#N: 325 ± 3, 56 ± 3
- C=CC(CF)N(C)C#N → C#N.C=C/C(CF)=N/C: 326 ± 9, 70 ± 3
- CC(C=N)SC=O → C#N.CCSC=O: 425 ± 2, 35 ± 2
- C/C=C(/C=N)C(O)(O)C(C)=N → C#N.C/C=C\C(O)(O)C(C)=N: 451 ± 3, 55 ± 3
- CCCOCCC=N → C#N.CCCOCC: 454 ± 9, 33 ± 2